Computed reactions, easiest found (gas phase, electronic energies; relative to the pair in contact; products in contact; from a machine-learned potential, ±0.7 kcal/mol)

Reactions of C#CC/C=C/CCl.[CH2-]C#N

| product | reaction energy (kcal/mol) | barrier (kcal/mol) | kind |
|---|---|---|---|
| C#CC/C=C/CCC#N.[Cl-] | -53 | 11 | substitution at carbon |
| C#CC[CH-]C(CCl)CC#N | +7 | 14 | addition |
| [CH-]=C(CC#N)C/C=C/CCl | -8 | 17 | addition |

Reactions of CC(=O)/C=C/CCl.[CH2-]C#N

| product | reaction energy (kcal/mol) | barrier (kcal/mol) | kind |
|---|---|---|---|
| C/C([O-])=C/C=C\Cl.CC#N | -23 | 10 | hydrogen transfer between molecules |

Reactions of C#CC/C=C\CCl.[CH2-]C#N

| product | reaction energy (kcal/mol) | barrier (kcal/mol) | kind |
|---|---|---|---|
| [CH-]=C(CC#N)C/C=C\CCl | -13 | 10 | addition |
| C#CC[CH-]C(CCl)CC#N | +3 | 15 | addition |
| N#CC/C=[C-]\C/C=C\CCl | -15 | 16 | addition |